Addition: 11 computed examples (gas phase, no zero-point energy; relative to separate molecules; closed-shell steps only)

barrier, reaction energy in kcal/mol
C=C1CC(=C)C1.CC(=C=O)N=S | C=C1C=C(CSNC(C)=C=O)C1 | 14.3 ± 0.8 | -25.5 ± 0.8
CO/C=C/CS.ClC1=CN1 | CO[C@H](CCS)[C@@H]1N=C1Cl | 14.3 ± 0.7 | -61.0 ± 0.7
O/C=C/NO.OCC1(O)C=C1 | O=C[C@H](NO)[C@H]1C[C@]1(O)CO | 18.1 ± 0.8 | -57.0 ± 0.8
C=C1CC(=C)C1.CC(=C=O)N=S | C=C1C=C(CS/N=C(\C)C=O)C1 | 26.5 ± 2.3 | -42.1 ± 0.8
C#CC(N)(N)S.C1=NCON=C1 | C=C(C1C=NOC=N1)C(N)(N)S | 33.3 ± 0.9 | -47.4 ± 0.8
C=N/C(C)=C/S.COSC(O)P | COSC(O)PC/N=C(/C)CS | 33.5 ± 0.8 | -28.1 ± 0.8
C=COC1C=C1.CSC1=NC1C | CS[C@]1([C@H](C)OC2C=C2)N=C1C | 39.6 ± 0.8 | -25.7 ± 0.8
CC1(F)C=N1.SC1=C(Cl)SC1 | C[C@]1(F)CN1[C@@]1(Cl)SC=C1S | 43.4 ± 0.8 | -25.1 ± 0.8
FC1=COC2=C1C2.NOC/C=N/S | NO/C=C/N(S)[C@H]1OC2=C(C2)[C@@H]1F | 45.7 ± 1.0 | -12.0 ± 0.9
CC/C=C/CC.O=c1cc(O)so1 | C/C=C/[C@H](CC)O[C@H]1C=C(O)SO1 | 56.5 ± 0.9 | 14.0 ± 0.9
C1CSCO1.S=C1NSSS1 | S[C@]1([C@H]2CSCO2)NSSS1 | 70.0 ± 0.8 | -13.3 ± 0.8